Easiest reactions found, calculated (gas phase, no zero-point energy; reactants and products apart)

Start: CC(=O)OCS(=O)(=O)Cl.F
1. CC(=O)OCS(=O)(O)(F)Cl; barrier 35.3 ± 0.7 kcal/mol   energy change 29.6 ± 0.7 kcal/mol  (addition)
2. CC(O)(F)OCS(=O)(=O)Cl; barrier 35.6 ± 0.7 kcal/mol   energy change -1.2 ± 0.7 kcal/mol  (addition)
3. CC(=O)F.O=S(=O)(Cl)CO; barrier 36.1 ± 0.7 kcal/mol   energy change 4.7 ± 0.7 kcal/mol

---

Start: CCCS(=O)(=O)Cl.F
1. CCCS(=O)(O)(F)Cl; barrier 33.2 ± 0.6 kcal/mol   energy change 28.2 ± 0.6 kcal/mol  (addition)
2. CCCS(=O)(=O)F.Cl; barrier 44.7 ± 0.6 kcal/mol   energy change -5.3 ± 0.6 kcal/mol
3. CCCF.O=S(O)Cl; barrier 61.7 ± 0.6 kcal/mol   energy change 10.9 ± 0.6 kcal/mol

---

Start: C=CCS(=O)(=O)Cl.OO
1. C=CCS(=O)(O)(Cl)OO; barrier 38.8 ± 0.6 kcal/mol   energy change 27.0 ± 0.6 kcal/mol  (addition)
2. CC(CS(=O)(=O)Cl)OO; barrier 45.9 ± 0.6 kcal/mol   energy change -21.3 ± 0.6 kcal/mol  (addition)
3. C=CC.O=S(=O)(Cl)OO; barrier 72.0 ± 0.7 kcal/mol   energy change 4.4 ± 0.6 kcal/mol

---

Start: CCS(=O)(=O)Cl.S
1. CCS(=O)(O)(S)Cl; barrier 42.3 ± 0.5 kcal/mol   energy change 38.0 ± 0.5 kcal/mol  (addition)
2. CCS(=O)(=O)S.Cl; barrier 48.9 ± 0.5 kcal/mol   energy change -1.1 ± 0.5 kcal/mol
3. CCS.Cl.O=S=O; barrier 64.3 ± 0.6 kcal/mol   energy change 0.4 ± 0.5 kcal/mol  (loss of hydrogen chloride)

---

Start: CC(=O)NCS(=O)(=O)Cl.S
1. CC(O)(S)NCS(=O)(=O)Cl; barrier 34.3 ± 0.7 kcal/mol   energy change 7.3 ± 0.7 kcal/mol  (addition)
2. CC(=O)NCS(=O)(O)(S)Cl; barrier 49.1 ± 0.7 kcal/mol   energy change 41.1 ± 0.7 kcal/mol  (addition)

---

Start: O=S(=O)(Cl)Cc1ccc(F)cc1.S
1. O=S(O)(S)(Cl)Cc1ccc(F)cc1; barrier 43.2 ± 0.9 kcal/mol   energy change 37.8 ± 0.9 kcal/mol  (addition)
2. O=S(=O)(Cl)C[C@H]1C=C[C@](F)(S)C=C1; barrier 53.8 ± 1.0 kcal/mol   energy change 16.5 ± 1.0 kcal/mol  (addition)
3. O=S(=O)(Cl)CC1=CC=C(F)CC1S; barrier 63.0 ± 2.2 kcal/mol   energy change 11.1 ± 0.9 kcal/mol  (addition)